Easiest reactions found, calculated (gas phase, electronic energies; reactants and products apart)

product, barrier, reaction energy (kcal/mol)

CN(C)C1=CCOCC1
C=CC(=C)N(C)C.C=O	48.7 ± 0.6	30.7 ± 0.6  (retro-[4+2] cycloaddition)
C=C/C(=C\CO)N(C)C	73.3 ± 0.6	12.7 ± 0.6
CC/C(=C\C=O)N(C)C	93.2 ± 2.1	-6.2 ± 0.6

---

C/C=C(/C#COC)CN
C=N.CC=C=C=COC	52.5 ± 0.6	23.7 ± 0.6
CCC(=C=C1CO1)CN	76.7 ± 0.6	5.8 ± 0.6

---

C#COCN=O.CP1C=NN1
CP1C=NNC(OCN=O)=C1	22.4 ± 0.8	-72.2 ± 0.8

---

CC1=CC[C@H](O)[C@@]1(C)Cl
CC1=C(C)C(O)C=C1.Cl	41.4 ± 0.7	20.3 ± 0.6  (loss of hydrogen chloride)
CC1=CCC(O)=C1C.Cl	41.8 ± 0.7	14.0 ± 0.6  (loss of hydrogen chloride)
C=C1C(C)=CCC1O.Cl	44.6 ± 0.7	18.8 ± 0.6  (loss of hydrogen chloride)
CC1=CC=CC1(C)Cl.O	70.3 ± 0.6	13.1 ± 0.6  (loss of water)
C=C[C@H](C)[C@](C)(Cl)C=O	72.8 ± 0.6	15.1 ± 0.6
C[C@]1(Cl)CC[C@@H]2O[C@@]21C	75.4 ± 0.7	9.2 ± 0.6
C/C=C(/C)C(C)(Cl)C=O	86.5 ± 0.6	14.7 ± 0.6

---

C[SiH2]C1CC(Cl)=C1C#N
C=C(Cl)/C(C#N)=C\[SiH2]C	33.9 ± 0.7	-2.9 ± 0.6  (ring opening)
C[Si@H]1[C@@H]2C[C@@H](Cl)[C@@]21C#N	55.5 ± 0.6	7.0 ± 0.6
N#C[C@H]1[C@H]2C[C@]1(Cl)C[SiH2]2	103.0 ± 0.6	-9.3 ± 0.6

---

C=CC(=O)CBr.COC(C)F
C=COC.O/C(=C\CF)CBr	48.9 ± 0.8	16.9 ± 0.8
COC(F)CC/C=C(\O)CBr	52.8 ± 0.8	-14.9 ± 0.8  (addition)
CC(F)OCC/C=C(\O)CBr	53.1 ± 0.8	-18.4 ± 0.8  (addition)
C=C[C@](O)(CBr)CO[C@@H](C)F	79.8 ± 0.8	-14.8 ± 0.8  (addition)

---

CC/C(C)=C/C(=O)C(C)P
C=C(/C=C(\O)C(C)P)CC	33.6 ± 0.7	11.9 ± 0.7  ([1,5] hydrogen shift)
CC=P.CCC(C)C=C=O	59.3 ± 0.7	32.2 ± 0.7
C=CP.CCC(C)C=C=O	69.5 ± 0.7	35.0 ± 0.7

---

C=CC(C=N)(CC)CN
C#N.C/C=C(\CC)CN	43.1 ± 0.6	6.1 ± 0.6  (loss of hydrogen cyanide)
CC[C@]1(C=N)CN[C@H]1C	73.6 ± 0.6	3.6 ± 0.6
CCC1(CN)C=NCC1	87.2 ± 0.7	-16.2 ± 0.6
CCC1(C=N)CCNC1	96.5 ± 0.6	-12.1 ± 0.6
N=CC1(CN)CCCC1	104.4 ± 0.6	-18.8 ± 0.6